[1,5] shift of a group: 4 computed examples (gas phase, no zero-point energy; closed-shell steps only)

(barrier, reaction energy; kcal/mol)
C[C@H]1N=C(N)/C(=C\O)[C@@H]1N>>C/C=N/C(N)=C1/[C@H](O)[C@@H]1N  77.7 ± 2.1  46.4 ± 0.7
CC1=C(C)C(F)C=C1>>CC1=CC(F)C=C1C  51.4 ± 0.6  -0.4 ± 0.6
CO[C@H]1C=CC=C(F)[C@@H]1F>>CO[C@@H]1C=C(F)C=C[C@H]1F  57.1 ± 0.7  -1.4 ± 0.7
FC1CC=C2CC2=C=N1>>N#CC1=C([C@H]2C[C@@H]2F)C1  42.5 ± 2.1  -23.0 ± 0.6